Computed activation energies (electronic energies, gas phase; closed-shell steps only; machine-learned potential)

reaction, barrier (kcal/mol)
Nc1ccc([C@@H](Cl)CC[C@@H]2CO2)cc1 -> Nc1ccc(C(Cl)CCCC=O)cc1 | 63 ± 2
Nc1ccc([C@@H](Cl)CC[C@@H]2CO2)cc1 -> CC(=O)CCC(Cl)c1ccc(N)cc1 | 63 ± 2
CC(Cl)CCc1ccncc1 -> C/C=C\Cc1ccncc1.Cl | 58 ± 1
CC(Cl)CCc1ccncc1 -> C=CCCc1ccncc1.Cl | 60 ± 1
CC(Cl)CCc1ccncc1 -> Cl[C@@H]1CCC2=C[C@@H](C1)N=CC2 | 91 ± 1
CC(Cl)CCc1ccncc1 -> C=Cc1ccncc1.CCCl | 110 ± 1
CC(Cl)CCc1ccncc1 -> Cl[C@@H]1CC[C@@]2(C=CN=CC2)C1 | 111 ± 1
CC(Cl)CCc1ccncc1 -> C[C@@]1(Cl)CC[C@@H]2C=CN=C[C@H]21 | 126 ± 1
CCC(S)Cl -> CCC=S.Cl | 41 ± 1
CCC(S)Cl -> C/C=C\S.Cl | 48 ± 1
CCC(S)Cl -> C/C=C/Cl.S | 69 ± 1
CCC(S)Cl -> C/C=C\Cl.S | 73 ± 2
CCC(S)Cl -> CC.S=CCl | 84 ± 1
CCC(S)Cl -> CCC(=S)Cl.[H][H] | 86 ± 1
CCC(Cl)COC -> CC/C=C/OC.Cl | 56 ± 1
CCC(Cl)COC -> CC/C=C\OC.Cl | 57 ± 1
CCC(Cl)COC -> C/C=C\COC.Cl | 57 ± 1
CCC(Cl)COC -> C/C=C/COC.Cl | 58 ± 1
CCC(Cl)COC -> COCC(C)CCl | 72 ± 1
CCC(Cl)COC -> CCC1COC1.Cl | 82 ± 1
CCC(Cl)COC -> CCCC(Cl)OC | 112 ± 1
OCCCCCCl -> C=CCCCO.Cl | 61 ± 1
OCCCCCCl -> C=CCCCCl.O | 72 ± 1
OCCCCCCl -> C=O.CCCCCl | 93 ± 2
CC(=O)OCCC(Cl)CC#N -> C=CC(Cl)CC#N.CC(=O)O | 53 ± 1
CC(=O)OCCC(Cl)CC#N -> CC(=O)OCC/C=C/C#N.Cl | 61 ± 1
CC(=O)OCCC(Cl)CC#N -> C=C=N.CC(=O)OC/C=C/Cl | 74 ± 1
CC(=O)OCCC(Cl)CC#N -> C=C=N.CC(=O)OC/C=C\Cl | 76 ± 1
CC(=O)OCCC(Cl)CC#N -> C=C=O.N#CCC(Cl)CCO | 77 ± 1
CC(=O)OCCC(Cl)CC#N -> C=C(O)OCCC(Cl)CC#N | 78 ± 1
CC(=O)OCCC(Cl)CC#N -> CC(=O)OC[C@@H]1N[C]C[C@H]1Cl | 92 ± 1
CC(=O)OCCC(Cl)CC#N -> CC(=O)OC[C@@H]1C(=N)C[C@H]1Cl | 105 ± 1